Computed reactions, easiest found (electronic energies, gas phase; products apart; ±0.8 kcal/mol)

Reactant: CNC(=O)CP(=O)(OC)OC
Product: COP1(O)(OC)CC(=O)N1C
Barrier: 40.3 kcal/mol
Reaction energy: 31.6 kcal/mol

Reactant: CNC(=O)CP(=O)(OC)OC
Product: C/N=C(/O)CP(=O)(OC)OC
Barrier: 49.9 kcal/mol
Reaction energy: 16.6 kcal/mol

Reactant: CNC(=O)CP(=O)(OC)OC
Product: C=P(O)(OC)OC.CN=C=O
Barrier: 59.0 kcal/mol
Reaction energy: 61.0 kcal/mol

Reactant: CNC(=O)CP(=O)(OC)OC
Product: CNC(=O)CP1(O)(OC)CO1
Barrier: 70.0 kcal/mol
Reaction energy: 48.1 kcal/mol

Reactant: CNC(=O)CP(=O)(OC)OC
Product: C=P(OC)(OC)OC(=O)NC
Barrier: 71.5 kcal/mol
Reaction energy: 43.8 kcal/mol

Reactant: C[Si](C)(C)C1NC(=O)NC1=O
Product: C[Si](C)(C)C1NC(O)=NC1=O
Barrier: 54.8 kcal/mol
Reaction energy: 17.6 kcal/mol

Reactant: C[Si](C)(C)C1NC(=O)NC1=O
Product: C[Si](C)(C)C1NC(=O)N=C1O
Barrier: 55.8 kcal/mol
Reaction energy: 15.9 kcal/mol

Reactant: C[Si](C)(C)C1NC(=O)NC1=O
Product: C[Si](C)(C)C(N=C=O)C(N)=O
Barrier: 81.4 kcal/mol
Reaction energy: 15.7 kcal/mol

Reactant: C[Si](C)(C)C1NC(=O)NC1=O
Product: C[Si](C)(C)C(N)C(=O)N=C=O
Barrier: 87.4 kcal/mol
Reaction energy: 26.4 kcal/mol

Reactant: C[Si](C)(C)C1NC(=O)NC1=O
Product: C[SiH](C)C.O=C1C=NC(=O)N1
Barrier: 89.7 kcal/mol
Reaction energy: 43.7 kcal/mol

Reactant: C[Si](C)(C)C1NC(=O)NC1=O
Product: C[Si]1(C)CC(=O)NC1C(N)=O
Barrier: 93.3 kcal/mol
Reaction energy: 6.0 kcal/mol

Reactant: C[Si](C)(C)C1NC(=O)NC1=O
Product: C[Si](C)(C)CNC(=O)N=C=O
Barrier: 107.3 kcal/mol
Reaction energy: 18.1 kcal/mol

Reactant: CC(=O)OCNC(=O)CC(N)=O
Product: C=NC(=O)CC(N)=O.CC(=O)O
Barrier: 39.1 kcal/mol
Reaction energy: 28.9 kcal/mol

Reactant: CC(=O)OCNC(=O)CC(N)=O
Product: CC(=O)OCNC(=O)CC(=N)O
Barrier: 49.3 kcal/mol
Reaction energy: 13.8 kcal/mol

Reactant: CC(=O)OCNC(=O)CC(N)=O
Product: CC(=O)OCN/C(O)=C\C(N)=O
Barrier: 60.4 kcal/mol
Reaction energy: 11.9 kcal/mol

Reactant: CC(=O)OCNC(=O)CC(N)=O
Product: C=C(O)OCNC(=O)CC(N)=O
Barrier: 76.7 kcal/mol
Reaction energy: 26.2 kcal/mol

Reactant: CC(=O)OCNC(=O)CC(N)=O
Product: C=C=O.NC(=O)CC(=O)NCO
Barrier: 79.8 kcal/mol
Reaction energy: 39.3 kcal/mol

Reactant: CC(=O)OCNC(=O)CC(N)=O
Product: CC(=O)OCN=C=O.CC(N)=O
Barrier: 90.8 kcal/mol
Reaction energy: 22.8 kcal/mol

Reactant: CC(=O)NCNC(=O)CCC#N
Product: C=NC(C)=O.N#CCCC(=N)O
Barrier: 46.2 kcal/mol
Reaction energy: 44.9 kcal/mol

Reactant: CC(=O)NCNC(=O)CCC#N
Product: C.N#CCCC(=O)NCN=C=O
Barrier: 89.9 kcal/mol
Reaction energy: 21.9 kcal/mol